Computed reactions, easiest found (electronic energies, gas phase; products apart; closed-shell steps only; from a machine-learned potential, ±0.8 kcal/mol)

Start: C=CON/C(N)=C(/N)C=N

| product | barrier (kcal/mol) | reaction energy (kcal/mol) | kind |
|---|---|---|---|
| N=CC(N)(CC=O)C(=N)N | 15.9 | -54.0 | [3,3] sigmatropic shift |

---

Start: CC(C)C/C(=C(/N)F)P(C)C

| product | barrier (kcal/mol) | reaction energy (kcal/mol) | kind |
|---|---|---|---|
| C.C/P=C(\CC(C)C)C(=N)F | 59.0 | 19.1 | loss of methane |
| C.C/P=C(/CC(C)C)C(=N)F | 59.4 | 18.5 | loss of methane |
| CP(C)[C@H]1CC(C)(C)[C@@]1(N)F | 112.2 | 0.2 |  |
| CCC(C)/C(=C(/N)F)P(C)C | 131.6 | 1.0 |  |